Computed reactions, easiest found (gas phase, no zero-point energy; relative to separate molecules; products in contact; from a machine-learned potential, ±0.09 eV)

# BrC1=CC=C=N1.CN1OC1(C)O
  BrC1C=CC#[N+]1.C=NC(C)([O-])O   barrier 1.14 eV, reaction energy -0.76 eV
  BrC1=CCC#[N+]1.C=NC(C)([O-])O   barrier 1.34 eV, reaction energy -0.68 eV